Easiest computed reactions found for Nc1ccc(CS(=O)(=O)Cl)cc1, by partner (gas phase, no zero-point energy; relative to separate molecules; products apart, ions in contact; closed-shell steps only)

- ozone → [NH2+]=C1C=CC(=CS(=O)(=O)Cl)C=C1.[O-]OO (barrier 24.4 ± 2.3 kcal/mol, reaction energy 5.0 ± 2.3 kcal/mol)
- hydroxyborane → BOS(=O)(O)(Cl)Cc1ccc(N)cc1 (barrier 40.7 ± 1.0 kcal/mol, reaction energy 35.3 ± 1.0 kcal/mol)
- ethanol → CCOS(=O)(O)(Cl)Cc1ccc(N)cc1 (barrier 41.6 ± 1.1 kcal/mol, reaction energy 32.5 ± 1.1 kcal/mol)
- ammonia → Cl.N=S(=O)(O)Cc1ccc(N)cc1 (barrier 56.0 ± 1.0 kcal/mol, reaction energy 20.3 ± 0.9 kcal/mol)
- formonitrile oxide → O=S(=O)(Cl)Cc1ccc(N/C=N\O)cc1 (barrier 18.9 ± 1.1 kcal/mol, reaction energy -28.8 ± 1.1 kcal/mol)
- nitrone → CN1COS(=O)(Cl)(Cc2ccc(N)cc2)O1 (barrier 31.6 ± 1.1 kcal/mol, reaction energy 22.8 ± 1.1 kcal/mol)